Isomers by computed energy, kcal/mol (gas phase, electronic energies; best shapes found; from a machine-learned potential)

CCC(C)C(=N)Cl  0.0
CCC(=N)C(C)Cl  3.8 ± 0.5
C/C=C(\N)C(C)Cl  4.3 ± 0.5
CC/C(N)=C(/C)Cl  6.8 ± 0.5
CC[C@@]1(N)C[C@@H]1Cl  19.8 ± 0.5

---

CCN/N=C/N=C=C=O  0.0
CC/N=N/CN=C=C=O  6.6 ± 0.6
C/C=[NH+]/N/C=N/C#C[O-]  38.5 ± 2.1

---

C=C/C=N\C#CBr  0.0
BrC#CN=C1CC1  21.9 ± 0.5
C=C1CC(Br)=C=N1  22.4 ± 2.1
BrC=C=NC1=CC1  26.4 ± 0.5

---

CC#CC(=S)CCl  0.0
CC#CC1(Cl)CS1  5.4 ± 0.5
C=C=C=C(Cl)CS  13.7 ± 0.5
CC1=C(Cl)C12CS2  23.7 ± 0.5
CC#C[C-]1C[S+]1Cl  38.0 ± 0.5